Computed reactant, transition state and product (gas phase, electronic energies; ±0.6 kcal/mol)

CCC(C)(C)COC=O → CCC(C)(C)CO.[C-]#[O+] (loss of carbon monoxide)

Start (Å)
C 2.158 0.831 0.545
C 0.657 0.608 0.676
C 0.046 -0.367 -0.339
C 0.190 0.153 -1.768
C 0.686 -1.749 -0.224
C -1.433 -0.559 -0.015
O -2.167 0.678 -0.129
C -2.588 1.242 1.007
O -2.417 0.828 2.120
H 2.497 1.547 1.294
H 2.425 1.231 -0.432
H 2.720 -0.090 0.695
H 0.433 0.243 1.682
H 0.150 1.570 0.579
H -0.263 1.138 -1.872
H -0.300 -0.523 -2.471
H 1.238 0.223 -2.054
H 0.168 -2.469 -0.860
H 0.651 -2.116 0.804
H 1.728 -1.723 -0.539
H -1.562 -0.952 0.991
H -1.892 -1.232 -0.737
H -3.128 2.162 0.768

Saddle point (Å), 71.0 kcal/mol above the start
C 2.103 0.964 0.495
C 0.614 0.670 0.626
C 0.041 -0.336 -0.383
C 0.122 0.205 -1.808
C 0.773 -1.672 -0.290
C -1.426 -0.603 -0.029
O -2.244 0.544 -0.098
C -2.736 1.175 1.582
O -2.997 0.430 2.413
H 2.408 1.708 1.230
H 2.350 1.355 -0.491
H 2.706 0.072 0.663
H 0.414 0.293 1.634
H 0.065 1.610 0.525
H -0.427 1.141 -1.898
H -0.315 -0.510 -2.507
H 1.155 0.375 -2.110
H 0.292 -2.415 -0.927
H 0.773 -2.051 0.734
H 1.808 -1.580 -0.616
H -1.478 -1.044 0.978
H -1.833 -1.346 -0.723
H -2.170 1.686 0.717

Product (Å), +10.8 kcal/mol from the start
C 1.952 0.971 0.632
C 0.469 0.625 0.581
C 0.049 -0.334 -0.540
C 0.279 0.287 -1.917
C 0.806 -1.654 -0.431
C -1.442 -0.650 -0.389
O -2.284 0.486 -0.485
C -2.566 1.124 2.730
O -2.657 1.166 3.852
H 2.149 1.693 1.423
H 2.293 1.411 -0.305
H 2.562 0.091 0.830
H 0.179 0.176 1.538
H -0.107 1.549 0.480
H -0.306 1.199 -2.028
H -0.031 -0.409 -2.697
H 1.329 0.523 -2.080
H 0.412 -2.385 -1.139
H 0.724 -2.074 0.573
H 1.864 -1.522 -0.654
H -1.609 -1.174 0.560
H -1.745 -1.322 -1.194
H -2.326 0.898 0.380

Changing bonds at start, saddle and product (Å; atoms numbered as listed): O7-C8 1.34, 1.86, 3.29; C8-H23 1.09, 1.15, 2.37; O7-H23 1.98, 1.40, 0.96


C=C1COCC1Br → BrCC1=CCOC1 ([1,3] shift of a group)

Start (Å)
C -0.259 0.931 1.769
C -0.031 0.458 0.548
C -0.559 1.013 -0.756
O 0.118 0.288 -1.778
C 0.324 -1.014 -1.257
C 0.784 -0.750 0.172
Br 0.537 -2.285 1.327
H -0.854 1.820 1.921
H 0.132 0.430 2.643
H -0.348 2.071 -0.893
H -1.639 0.851 -0.832
H -0.608 -1.588 -1.249
H 1.062 -1.519 -1.871
H 1.848 -0.538 0.203

Saddle point (Å), 44.2 kcal/mol above the start
C -0.021 0.867 1.729
C 0.142 0.519 0.411
C -0.716 0.927 -0.757
O -0.128 0.280 -1.880
C 0.625 -0.840 -1.431
C 0.883 -0.580 0.012
Br -0.899 -1.855 1.845
H -0.770 1.586 2.033
H 0.642 0.480 2.484
H -0.721 1.998 -0.946
H -1.743 0.580 -0.600
H 0.070 -1.774 -1.558
H 1.545 -0.902 -2.015
H 1.596 -1.115 0.618

Product (Å), -1.7 kcal/mol from the start
C -0.162 0.463 1.833
C 0.043 0.137 0.408
C -0.880 0.596 -0.683
O -0.268 0.167 -1.894
C 0.858 -0.658 -1.607
C 1.030 -0.581 -0.124
Br -1.796 -0.382 2.515
H -0.314 1.525 1.999
H 0.643 0.096 2.459
H -0.996 1.682 -0.702
H -1.873 0.149 -0.577
H 0.665 -1.684 -1.938
H 1.723 -0.283 -2.158
H 1.833 -1.060 0.415

Bond lengths, start to saddle to product (Å; atoms in order): C6-Br7 1.94, 2.86, 3.87; C1-Br7 3.34, 2.86, 1.96


C=C(F)CC(=S)CCO → C=C(F)CC(=C)S.C=O (loss of formaldehyde)

Start (Å)
C -0.693 -1.840 -2.700
C -0.054 -1.475 -1.600
F 1.238 -1.811 -1.426
C -0.598 -0.723 -0.439
C -0.065 0.681 -0.254
S 0.801 1.462 -1.383
C -0.365 1.278 1.090
C 0.774 0.979 2.076
O 1.944 1.709 1.795
H -1.728 -1.569 -2.827
H -0.189 -2.395 -3.474
H -1.685 -0.651 -0.529
H -0.402 -1.285 0.479
H -0.475 2.356 1.008
H -1.287 0.847 1.488
H 0.459 1.279 3.073
H 0.976 -0.097 2.097
H 2.120 1.651 0.851

Saddle point (Å), 38.0 kcal/mol above the start
C -0.428 -1.861 -2.517
C -0.145 -1.435 -1.297
F 1.024 -1.776 -0.715
C -0.990 -0.599 -0.403
C -0.410 0.757 -0.062
S 0.595 1.579 -1.177
C -0.597 1.273 1.198
C 1.378 0.843 1.834
O 2.160 1.534 1.120
H -1.365 -1.578 -2.970
H 0.266 -2.472 -3.070
H -1.953 -0.444 -0.891
H -1.182 -1.142 0.525
H -0.445 2.328 1.370
H -1.200 0.731 1.916
H 1.077 1.236 2.806
H 1.336 -0.241 1.711
H 1.646 1.663 -0.054

Product (Å), +16.8 kcal/mol from the start
C -0.674 -2.188 -1.961
C -0.688 -1.515 -0.820
F 0.123 -1.902 0.190
C -1.517 -0.330 -0.452
C -0.686 0.849 -0.017
S 0.362 1.476 -1.291
C -0.742 1.343 1.222
C 2.671 0.712 1.318
O 2.633 1.918 1.257
H -1.314 -1.874 -2.768
H -0.028 -3.040 -2.092
H -2.132 -0.067 -1.314
H -2.183 -0.600 0.369
H -0.147 2.190 1.530
H -1.396 0.886 1.951
H 3.294 0.201 2.067
H 2.087 0.081 0.634
H 1.102 2.258 -0.495

Bond lengths, start to saddle to product (Å; atoms in order): C7-C8 1.54, 2.12, 3.47; O9-H18 0.96, 1.29, 2.35; S6-H18 2.60, 1.54, 1.34